Calculated barriers (gas phase, no zero-point energy; relative to separate molecules; closed-shell steps only; machine-learned potential)

{
  "reactant": "CC(C)C(S)S.[S-]c1c[nH+]sn1",
  "reactions_ev": [
    {
      "product": "CC(C)[C@H](S)S[C@H]1NSNC1=S",
      "barrier": 1.19,
      "error": 0.09,
      "type": "addition"
    }
  ]
}
{
  "reactant": "C[C@H]1N[C@H](S)C[C@@]1(C)Cl",
  "reactions_ev": [
    {
      "product": "C[C@H]1[NH2+][C@H]([S-])C[C@@]1(C)Cl",
      "barrier": 1.19,
      "error": 0.03,
      "type": "[1,3] hydrogen shift"
    },
    {
      "product": "C[C@H]1N=CC[C@@]1(C)Cl.S",
      "barrier": 1.67,
      "error": 0.03,
      "type": "loss of hydrogen sulfide"
    },
    {
      "product": "CC(NC=S)C(C)(C)Cl",
      "barrier": 3.26,
      "error": 0.03
    }
  ]
}
{
  "reactant": "C=C(C)[SiH2]O.CCC(Br)Br",
  "reactions_ev": [
    {
      "product": "CC(C)(CCC(Br)Br)[SiH2]O",
      "barrier": 2.89,
      "error": 0.09,
      "type": "addition"
    },
    {
      "product": "C=CC.CCC(Br)(Br)[SiH2]O",
      "barrier": 3.17,
      "error": 0.03
    },
    {
      "product": "CCC(Br)(Br)CC(C)[SiH2]O",
      "barrier": 3.23,
      "error": 0.03,
      "type": "addition"
    },
    {
      "product": "C=C(C)[Si@H](O)[C@H](C)C(Br)Br.[H][H]",
      "barrier": 3.31,
      "error": 0.03
    },
    {
      "product": "C[C@@H](C[C@@H](C)C(Br)Br)[SiH2]O",
      "barrier": 3.67,
      "error": 0.03,
      "type": "addition"
    }
  ]
}
{
  "reactant": "CCC1(OC#N)CCSS1",
  "reactions_ev": [
    {
      "product": "C/C=C1/CCSS1.N=C=O",
      "barrier": 0.97,
      "error": 0.03,
      "type": "loss of isocyanic acid"
    },
    {
      "product": "CCC1=CCSS1.N=C=O",
      "barrier": 1.0,
      "error": 0.03,
      "type": "loss of isocyanic acid"
    },
    {
      "product": "CCC(=S)CCSN=C=O",
      "barrier": 2.37,
      "error": 0.09
    },
    {
      "product": "C=CC(CC)(OC#N)SS",
      "barrier": 3.17,
      "error": 0.09
    }
  ]
}
{
  "reactant": "CCC/N=C/CC(C)N",
  "reactions_ev": [
    {
      "product": "C=C.C=NCCC(C)N",
      "barrier": 2.62,
      "error": 0.03,
      "type": "loss of ethylene"
    },
    {
      "product": "C/N=C/CC(C)N.C=C",
      "barrier": 3.86,
      "error": 0.09,
      "type": "loss of ethylene"
    },
    {
      "product": "C[C@H](N)C[C@H]1CCCN1",
      "barrier": 4.06,
      "error": 0.03
    },
    {
      "product": "C/C=N/CCC.CC=N",
      "barrier": 4.29,
      "error": 0.03
    }
  ]
}
{
  "reactant": "CN1CCP2CCC(=O)C1C2",
  "reactions_ev": [
    {
      "product": "C=NCCP1CC=C(O)CC1",
      "barrier": 2.53,
      "error": 0.03
    },
    {
      "product": "C=CP1CCC(=O)C(NC)C1",
      "barrier": 2.79,
      "error": 0.03
    },
    {
      "product": "CN1CCP2CC=C(O)C1C2",
      "barrier": 2.81,
      "error": 0.03,
      "type": "[1,3] hydrogen shift"
    },
    {
      "product": "CN1C[C@H]2P3CC[C@@]2(O)[C@H]1C3",
      "barrier": 3.45,
      "error": 0.03
    }
  ]
}
{
  "reactant": "CP1CCC1=N.OC=C=C1CN1",
  "reactions_ev": [
    {
      "product": "CP1CCC1(N)/C(=C\\O)C1=NC1",
      "barrier": 0.83,
      "error": 0.04,
      "type": "addition"
    }
  ]
}
{
  "reactant": "CC1=NCNC1(F)[SiH3]",
  "reactions_ev": [
    {
      "product": "CC1=NCNC1[SiH2]F",
      "barrier": 0.35,
      "error": 0.02
    },
    {
      "product": "CC1=NCNC1=[SiH2].F",
      "barrier": 1.75,
      "error": 0.03,
      "type": "loss of hydrogen fluoride"
    },
    {
      "product": "Cc1nc[nH]c1F.[SiH4]",
      "barrier": 2.08,
      "error": 0.03
    }
  ]
}
{
  "reactant": "CC(=O)N1OCCC1C",
  "reactions_ev": [
    {
      "product": "C=CCCO/N=C(\\C)O",
      "barrier": 2.29,
      "error": 0.03
    },
    {
      "product": "C/C(O)=N/C(C)CC=O",
      "barrier": 2.43,
      "error": 0.03
    },
    {
      "product": "C=O.CC(=O)N=C(C)C",
      "barrier": 2.83,
      "error": 0.03,
      "type": "loss of formaldehyde"
    },
    {
      "product": "C=C([O-])[NH+]1OCCC1C",
      "barrier": 3.05,
      "error": 0.03,
      "type": "[1,3] hydrogen shift"
    },
    {
      "product": "C=CCCONC(C)=O",
      "barrier": 3.29,
      "error": 0.03
    }
  ]
}
{
  "reactant": "C=NOC1CSC1=C=C=O",
  "reactions_ev": [
    {
      "product": "O=C=C(CN=O)C1=CCS1",
      "barrier": 1.62,
      "error": 0.09,
      "type": "[3,3] sigmatropic shift"
    },
    {
      "product": "C=NC(=C=C=O)SCC=O",
      "barrier": 2.22,
      "error": 0.09
    },
    {
      "product": "C=CON=C.O=C=C=C=S",
      "barrier": 2.41,
      "error": 0.09,
      "type": "retro-[2+2] cycloaddition"
    },
    {
      "product": "C#N.O=C=C=C1SCC1O",
      "barrier": 2.44,
      "error": 0.03,
      "type": "loss of hydrogen cyanide"
    },
    {
      "product": "O=C=C1CNOC2=C1SC2",
      "barrier": 2.51,
      "error": 0.03
    },
    {
      "product": "C=NOC(=C=C=C=O)CS",
      "barrier": 3.13,
      "error": 0.03
    },
    {
      "product": "C=NOC(=C)C(=S)C=C=O",
      "barrier": 3.22,
      "error": 0.09
    }
  ]
}
{
  "reactant": "CCC1CC(=O)ON1",
  "reactions_ev": [
    {
      "product": "CCC1C=C([O-])O[NH2+]1",
      "barrier": 2.77,
      "error": 0.02,
      "type": "hydrogen shift"
    },
    {
      "product": "CCC(C=C=O)NO",
      "barrier": 3.5,
      "error": 0.02
    },
    {
      "product": "CCC1C=C(O)ON1",
      "barrier": 3.5,
      "error": 0.02,
      "type": "[1,3] hydrogen shift"
    },
    {
      "product": "CC[C@H]1C[C@]2(O)ON12",
      "barrier": 3.9,
      "error": 0.02
    }
  ]
}
{
  "reactant": "COC(=O)CC(=O)/C=C(\\C)[O-]",
  "reactions_ev": [
    {
      "product": "[CH2-]OC(=O)CC(=O)CC(C)=O",
      "barrier": 2.32,
      "error": 0.02,
      "type": "[1,6] hydrogen shift"
    },
    {
      "product": "COC(=O)CC([O-])=C=C(C)O",
      "barrier": 2.83,
      "error": 0.02,
      "type": "[1,3] hydrogen shift"
    },
    {
      "product": "COC(=O)CC(=O)/C(C)=C/[O-]",
      "barrier": 5.41,
      "error": 0.02
    }
  ]
}